Calculated barriers (gas phase, electronic energies; closed-shell steps only; machine-learned potential)

Reactions of C=C(CO)CCSN
→ CC1(CO)CCSN1: barrier 243 ± 3 kJ/mol
→ C=C(CO)CC=S.N: barrier 256 ± 2 kJ/mol  (loss of ammonia)
→ CC1(CCSN)CO1: barrier 280 ± 2 kJ/mol
→ C=CC(=C)CO.NS: barrier 329 ± 2 kJ/mol

---

Reactions of COPO/C=C(/C)F
→ CO/P=[O+]/[CH-]C(C)F: barrier 197 ± 2 kJ/mol  ([1,4] hydrogen shift)
→ CO/P=[O+]\[CH-]C(C)F: barrier 239 ± 2 kJ/mol  ([1,4] hydrogen shift)
→ C=C=COPOC.F: barrier 317 ± 2 kJ/mol  (loss of hydrogen fluoride)
→ C.C/C(F)=C/OP=O: barrier 341 ± 9 kJ/mol  (loss of methane)

---

Reactions of N=C1OO/C1=C(/N)CN
→ N=C(CN)C(=O)C(N)=O: barrier 43 ± 9 kJ/mol